[1,4] hydrogen shift: 12 computed examples (gas phase, electronic energies; closed-shell steps only; from a machine-learned potential)

barrier, reaction energy in kJ/mol
C=C(C)CC(C#N)Oc1ccccc1>>C=C(C)C[C-](C#N)/[O+]=C1/C=CC=CC1  262 ± 4  242 ± 9
CC1=CCN(C=C=O)N1>>CC1=[NH+]N(C#C[O-])CC1  213 ± 3  148 ± 3
CBC(C)(COC)OC>>C=[O+]C(C)([BH2-]C)COC  209 ± 3  195 ± 3
N=COC=C=C(Cl)OP>>N=CO/C=C/[C-](Cl)[O+]=P  96 ± 3  -2 ± 9
CC1(O)CC=C(F)N1N>>CC1(O)CCC(F)=[N+]1[NH-]  306 ± 3  47 ± 3
CC(C)=C(N)C(O)=C=CCl>>CC(C)C(=[NH2+])C([O-])=C=CCl  152 ± 3  35 ± 3
N=COC=C=C(Cl)OP>>N=CO/C=C\[C-](Cl)[O+]=P  100 ± 3  4 ± 9
NNC1=CCOC1>>N=[NH+][C-]1CCOC1  198 ± 2  63 ± 2
CNC(=C=S)S[SiH2]N>>C=[NH+]/C(=C/[S-])S[SiH2]N  147 ± 2  22 ± 2
C#CN(C[SiH2]C)C(C)C>>C=[C-]/[N+](=C/[SiH2]C)C(C)C  254 ± 3  90 ± 3
FC1=C(S)CC2=C(Cl)N2CO1>>FC1=C([S-])CC2C(Cl)=[N+]2CO1  204 ± 3  35 ± 9
CCNC1=CC(C(N)=S)C1>>CC[NH+]=C1CC(C(=N)[S-])C1  153 ± 3  122 ± 3